CC(=O)Cc1ccco1 with 7 partners: lowest calculated barriers found (gas phase, no zero-point energy; relative to separate molecules; from a machine-learned potential)

| partner | products | barrier (kcal/mol) | reaction energy (kcal/mol) |
|---|---|---|---|
| formaldehyde oxide | CC(=O)CC1=C[C@H]2COO[C@H]2O1 | 1.6 ± 0.5 | -57.6 ± 0.5 |
| ozone | CC(=O)C[C@]12OC=C[C@H]1OOO2 | 3.1 ± 1.3 | -48.1 ± 1.3 |
| formonitrile oxide | CC(=O)CC1=C[C@H]2ON=C[C@H]2O1 | 17.2 ± 0.8 | -30.4 ± 0.8 |
| nitrone | CC(=O)CC1=C[C@H]2ON(C)C[C@H]2O1 | 17.2 ± 0.9 | -18.0 ± 0.9 |
| 1,3-butadiene | C/C=C/CC1C=C/C(=C\C(C)=O)O1 | 28.9 ± 0.5 | -18.0 ± 0.5 |
| formic acid | CC(=O)CC1=CC(OC=O)CO1 | 34.7 ± 0.5 | 1.0 ± 0.5 |
| silane | CC(=O)CC1([SiH3])C=CCO1 | 38.1 ± 0.7 | -5.0 ± 0.7 |